Computed reactant, transition state and product (gas phase, electronic energies; machine-learned potential, ±0.7 kcal/mol)

CCC(C)SCCSC → C=CCC.CSCCS

Reactant (Å):
C -2.81 0.92 1.31
C -1.48 0.87 0.56
C -1.56 0.06 -0.73
C -2.54 0.65 -1.74
S 0.04 -0.05 -1.60
C 1.09 -0.84 -0.35
C 2.01 0.15 0.36
S 3.03 -0.59 1.65
C 4.14 -1.58 0.64
H -3.18 -0.09 1.51
H -2.69 1.43 2.26
H -3.57 1.45 0.74
H -0.73 0.43 1.21
H -1.14 1.88 0.31
H -1.86 -0.97 -0.50
H -3.56 0.60 -1.35
H -2.51 0.10 -2.68
H -2.29 1.69 -1.94
H 0.46 -1.35 0.37
H 1.68 -1.59 -0.86
H 1.42 0.93 0.85
H 2.65 0.65 -0.37
H 3.63 -2.44 0.20
H 4.59 -0.97 -0.14
H 4.92 -1.95 1.30

Transition state (Å), 67.6 kcal/mol above it:
C -2.67 1.14 2.24
C -1.61 0.60 1.27
C -2.23 -0.24 0.21
C -2.70 0.30 -0.99
S -0.12 -0.57 -1.36
C 1.62 -0.45 -1.86
C 2.41 0.43 -0.90
S 2.45 -0.18 0.80
C 3.47 -1.65 0.58
H -3.20 0.33 2.74
H -2.19 1.75 3.01
H -3.40 1.75 1.72
H -0.86 0.03 1.81
H -1.10 1.43 0.79
H -2.37 -1.30 0.40
H -3.40 -0.28 -1.58
H -1.60 0.25 -1.67
H -2.86 1.38 -1.01
H 2.05 -1.45 -1.93
H 1.64 -0.01 -2.86
H 1.95 1.41 -0.83
H 3.45 0.55 -1.24
H 2.97 -2.39 -0.05
H 4.43 -1.39 0.15
H 3.63 -2.08 1.56

Product (Å), at 22.2 kcal/mol:
C -1.98 1.25 2.27
C -1.55 1.32 0.80
C -2.52 0.62 -0.10
C -3.13 1.18 -1.14
S -0.15 -1.77 -1.62
C 1.57 -1.21 -1.75
C 1.97 -0.14 -0.73
S 1.90 -0.64 1.00
C 3.27 -1.80 1.04
H -2.05 0.21 2.59
H -1.25 1.75 2.91
H -2.95 1.72 2.42
H -0.57 0.85 0.70
H -1.45 2.36 0.49
H -2.72 -0.42 0.14
H -3.83 0.62 -1.75
H -0.72 -0.60 -1.90
H -2.95 2.21 -1.40
H 2.17 -2.11 -1.63
H 1.74 -0.83 -2.75
H 1.31 0.72 -0.82
H 2.98 0.20 -0.95
H 3.06 -2.69 0.45
H 4.18 -1.32 0.68
H 3.41 -2.09 2.08

Bond lengths, start to saddle to product (Å; atoms in order): C3–S5 1.82, 2.65, 3.69; C4–H17 1.09, 1.30, 3.09; S5–H17 2.77, 1.72, 1.34